[R]C(=O)CCC(=O)CCl: computed barriers against R (gas phase, electronic energies; closed-shell steps only; lowest routes found; machine-learned potential, ±3 kJ/mol)

R = fluoro: O=C(F)CCC(=O)CCl → OC1(F)CC=C(CCl)O1

| R | barrier (kJ/mol) | reaction energy (kJ/mol) |
|---|---|---|
| H | 192 | 20 |
| dimethylphosphino | 193 | 40 |
| carboxy | 205 | 23 |
| acetamido | 189 | 50 |
| fluoro | 233 | 49 |